Computed reactions and their energies (gas phase, electronic energies; products apart; machine-learned potential, ±2 kcal/mol)

reactant: CNC[CH2:1][CH2:2][CH2:3]N=[S:4]
product: CNC[CH:1]=[CH2:2].N(=[CH2:3])[SH:4]
bonds: broken C1-H5, C2-C3; formed S4-H5
reaction energy: 11.0 kcal/mol

reactant: CNCCC[CH2:1]N=[S:2]
product: CNCCC/[CH:1]=N/[SH:2]
bonds: broken C1-H3; formed S2-H3
reaction energy: -17.8 kcal/mol

reactant: C[NH:1][CH2:2][CH2:3]CCN=S
product: C[NH2:1].S=NCC[CH:3]=[CH2:2]
bonds: broken N1-C2, C3-H4; formed N1-H4
reaction energy: 17.9 kcal/mol